Loss of hydrogen bromide, calculated reaction energy and barrier (gas phase, electronic energies; products apart; closed-shell steps only; machine-learned potential, ±0.03 eV)

(reaction energy, barrier; eV)
C=C=C(CC)C(C)(O)Br → Br.C=C=C(CC)C(C)=O: 0.29, 1.05
COC(Br)N(N)S → Br.CO/C=[N+](/N)[S-]: 0.77, 1.51
C=C(C)CC(C)(Br)CS → Br.C=C(C)C/C(C)=C/S: 0.83, 2.07
CC(=O)[C@H](C)NB[C@H](C)Br → Br.C=CBNC(C)C(C)=O: 0.97, 2.28
CC[C@H]1OC[C@]1(C)Br → Br.C=C1COC1CC: 1.10, 2.45
CC(CCBr)N(C)CN → Br.C=CC(C)N(C)CN: 0.94, 2.62